Calculated reactions (gas phase, no zero-point energy; relative to separate molecules)

C[CH:1]1C(C=N)=C(F)[C:2]1=S>>C/[CH:1]=C(\C=N)C(F)=[C:2]=S
broken C1-C2
barrier 136 ± 3 kJ/mol   energy change 49 ± 3 kJ/mol

C[CH:1]1C(=S)[C:2](F)=C1C=[NH:3]>>C[C@:1]12C(=S)[C@:2]1(F)/C2=C/[NH2:3]
broken C1-H4; formed C1-C2, N3-H4
barrier 263 ± 3 kJ/mol   energy change 125 ± 3 kJ/mol

N=CC1=C(F)[C:3](=S)[CH:2]1[CH3:1]>>N=C/C(=C(\F)[CH:3]=S)[CH:2]=[CH2:1]
broken C1-H4, C2-C3; formed C3-H4
barrier 324 ± 9 kJ/mol   energy change 9 ± 3 kJ/mol

C[CH:1]1C(C=N)=C(F)C1=[S:2]>>C[C:1]1=C([SH:2])C(F)=C1C=N
broken C1-H3; formed S2-H3
barrier 345 ± 3 kJ/mol   energy change 150 ± 3 kJ/mol

---

O=[C:3](NO)[S:2]N=[O:1]>>O=[C:3](NO)[O:1]N=[S:2]
broken S2-C3; formed O1-C3
barrier 126 ± 2 kJ/mol   energy change 28 ± 2 kJ/mol

O=NSC(=[O:1])[NH:2]O>>O=NS/C([OH:1])=[N:2]\O
broken N2-H3; formed O1-H3
barrier 198 ± 2 kJ/mol   energy change 37 ± 2 kJ/mol

---

C=CO/[N:1]=C\[SH:2].OC1C[C:3]2=[CH:4]ON12>>C=CO[N:1](C=[S:2])[C@H:4]1ON2[C@H](O)C[C@@H:3]21
broken S2-H5; formed N1-C4, H5-C3
barrier 55 ± 4 kJ/mol   energy change -196 ± 4 kJ/mol